Computed reactions, easiest found (gas phase, electronic energies; products apart; closed-shell steps only)

Start: CC1=NOC1O

| product | barrier (kcal/mol) | reaction energy (kcal/mol) | kind |
|---|---|---|---|
| C/C(=C\O)N=O | 27.9 ± 0.5 | 0.9 ± 0.4 | ring opening |
| CC#N.O=CO | 37.3 ± 2.0 | -55.8 ± 0.4 | retro-[2+2] cycloaddition |
| C/C(C=O)=N/O | 42.2 ± 0.5 | -14.2 ± 0.4 |  |
| CC(C=O)N=O | 66.0 ± 0.4 | 4.2 ± 0.4 |  |

Start: NC1(CCCCl)CCN1

| product | barrier (kcal/mol) | reaction energy (kcal/mol) | kind |
|---|---|---|---|
| ClCCCC1=NCC1.N | 61.2 ± 0.6 | 12.9 ± 0.6 | loss of ammonia |
| C=C(N)CCCCl.C=N | 66.1 ± 2.1 | 15.2 ± 0.6 | retro-[2+2] cycloaddition |
| ClCC/C=C1/CCN1.N | 77.1 ± 0.6 | 16.0 ± 0.6 | loss of ammonia |
| CCCCl.N=C1CCN1 | 87.7 ± 0.6 | 10.3 ± 0.6 |  |